Calculated relative energies of isomers, kcal/mol (gas phase, electronic energies; best shapes found; ±0.8 kcal/mol)

CO/C=C(\F)CC(=O)Br  0.0
C=C(F)C(OC)C(=O)Br  2.2
CO[C@@]1(C(=O)Br)C[C@H]1F  9.4
C=C(F)C(Br)(C=O)OC  11.2
C=C(F)/C(OC)=C(\O)Br  15.3

CC/C(C)=C\C(=O)/C(Cl)=C\O  0.0
CC/C(C)=C\C(=O)C(Cl)C=O  5.0
C=C(/C=C(/O)C(Cl)C=O)CC  17.5
CC1(/C=C(\O)C(Cl)C=O)CC1  21.5
CCC(C)(C=C=O)O/C=C/Cl  25.1
CCC(C)=C=C(O)C(Cl)C=O  28.4
C=C(C)/C=C(\OC)C(Cl)C=O  28.5

O=C(O[C@@H](Cl)P1CN1)[C@@H]1CN1  0.0
Cl[C@@H]1O[C@@]2(CCNO2)[C@H]2NP12  9.8
Cl[C@@H]1O[C@@]2(CCNO2)N2CP12  13.4
ClC(OC1=CCNO1)P1CN1  41.4

C=C1CC=NC1=C  0.0
C1=CC2CCC2=N1  16.4
C1=C2CCC2=NC1  21.8
C1=NC2=C(C1)CC2  25.9
C1=C2CCN=C2C1  28.1